Calculated reaction path (gas phase, no zero-point energy; ±0.6 kcal/mol)

C[C@H]1C[C@@](C)([C@@H](C)F)O1 → C=C(C)C(C)F.CC=O (retro-[2+2] cycloaddition)

Start (Å)
C 2.382 1.519 0.123
C 1.763 0.154 0.246
C 0.689 -0.062 1.320
C -0.218 -0.477 0.152
C -0.546 -1.948 0.087
C -1.423 0.427 -0.060
C -2.126 0.232 -1.378
F -2.322 0.179 0.981
O 0.805 -0.113 -0.813
H 1.612 2.289 0.126
H 2.949 1.598 -0.803
H 3.060 1.698 0.959
H 2.533 -0.619 0.245
H 0.374 0.852 1.822
H 0.889 -0.836 2.056
H 0.345 -2.533 0.309
H -1.320 -2.195 0.813
H -0.893 -2.222 -0.908
H -1.096 1.462 0.049
H -2.552 -0.767 -1.443
H -1.414 0.368 -2.190
H -2.928 0.959 -1.483

Saddle point (Å), 61.5 kcal/mol above the start
C 2.552 1.447 0.124
C 1.552 0.353 -0.133
C 0.493 0.129 1.387
C -0.385 -0.440 0.448
C -0.334 -1.888 0.147
C -1.567 0.373 -0.019
C -2.220 -0.054 -1.303
F -2.494 0.232 1.030
O 0.707 0.529 -1.120
H 2.046 2.405 0.231
H 3.197 1.500 -0.756
H 3.164 1.247 1.003
H 2.009 -0.643 -0.035
H 0.240 1.106 1.778
H 1.044 -0.529 2.044
H 0.628 -2.314 0.422
H -1.103 -2.368 0.760
H -0.550 -2.091 -0.898
H -1.269 1.417 -0.053
H -2.600 -1.072 -1.227
H -1.493 0.011 -2.108
H -3.055 0.608 -1.516

Product (Å), 8.1 kcal/mol from the start
C 2.720 1.465 -0.818
C 1.920 0.387 -1.477
C 0.442 0.105 1.649
C -0.580 -0.507 1.047
C -0.611 -1.985 0.803
C -1.779 0.286 0.610
C -2.163 0.100 -0.838
F -2.867 -0.120 1.398
O 0.947 0.586 -2.165
H 2.243 2.431 -0.955
H 3.720 1.481 -1.254
H 2.832 1.241 0.242
H 2.277 -0.645 -1.313
H 0.429 1.171 1.831
H 1.307 -0.449 1.990
H 0.241 -2.472 1.272
H -1.527 -2.415 1.205
H -0.589 -2.205 -0.266
H -1.616 1.342 0.832
H -2.412 -0.941 -1.031
H -1.338 0.392 -1.487
H -3.034 0.710 -1.067

Bond lengths, start to saddle to product (Å; atoms in order): C2-C3 1.53, 1.86, 3.47; C4-O9 1.45, 2.14, 3.72


CN1CC2SC=C21 → CN1CC=C1C=S (ring opening)

Start (Å)
C 1.686 -0.704 0.316
N 0.449 -0.707 -0.437
C -0.827 -0.972 0.324
C -1.551 0.133 -0.511
S -1.895 1.826 0.090
C -0.132 1.819 -0.255
C -0.139 0.552 -0.731
H 2.487 -0.328 -0.317
H 1.614 -0.069 1.209
H 1.934 -1.719 0.616
H -1.200 -1.988 0.226
H -0.726 -0.674 1.370
H -2.189 -0.210 -1.316
H 0.627 2.494 0.102

Saddle point (Å), 19.3 kcal/mol above the start
C 1.628 -0.598 0.611
N 0.527 -0.699 -0.332
C -0.791 -1.234 0.193
C -1.469 -0.029 -0.454
S -1.718 2.263 0.068
C -0.126 1.864 -0.530
C -0.170 0.506 -0.636
H 2.460 -0.092 0.126
H 1.350 -0.035 1.511
H 1.955 -1.596 0.893
H -1.065 -2.216 -0.187
H -0.804 -1.221 1.285
H -2.297 -0.040 -1.145
H 0.658 2.580 -0.716

Product (Å), -21.5 kcal/mol from the start
C 1.483 -0.470 0.800
N 0.510 -0.540 -0.278
C -0.663 -1.446 -0.058
C -1.545 -0.240 -0.263
S -1.229 3.114 -0.637
C -0.132 1.917 -0.620
C -0.436 0.531 -0.376
H 2.167 0.357 0.614
H 1.012 -0.319 1.780
H 2.062 -1.390 0.823
H -0.732 -2.239 -0.801
H -0.679 -1.866 0.948
H -2.596 -0.084 -0.436
H 0.917 2.134 -0.808

Bond lengths, start to saddle to product (Å; atoms in order): C4-S5 1.83, 2.36, 3.39